Computed barriers and reaction energies (gas phase, no zero-point energy; products apart; closed-shell steps only; from a machine-learned potential)

CC1=C=C(CN)C[CH2:1][CH:2]1[OH:3] → CC(=C=C(CN)C[CH3:1])[CH:2]=[O:3] (rearrangement): broken C1–C2, O3–H4; formed C1–H4; barrier 80.9 ± 0.7 kcal/mol; ΔE -21.6 ± 0.7 kcal/mol

CO[C:1](C(C(C)C)[NH2:3])=[O:2] → CO[C@@:1]1([OH:2])[C@@H](C(C)C)[NH:3]1 (rearrangement): broken N3–H4; formed C1–N3, O2–H4; barrier 71.0 ± 0.6 kcal/mol; ΔE 36.8 ± 0.6 kcal/mol

COC(=O)[CH:1]([NH2:2])[CH:3](C)C → COC(=O)[CH:1]=[C:3](C)C.[NH3:2] (loss of ammonia): broken C1–N2, C3–H4; formed N2–H4; barrier 76.2 ± 0.7 kcal/mol; ΔE 11.8 ± 0.6 kcal/mol

CC(C)[CH:3](N)[C:2](=O)[O:1]C → CC(C)[C:3](N)=[C:2]=O.C[OH:1] (loss of methanol): broken O1–C2, C3–H4; formed O1–H4; barrier 84.2 ± 0.6 kcal/mol; ΔE 46.5 ± 0.6 kcal/mol

CO[C:1](C(N)C(C)[CH3:3])=[O:2] → CO[C@@:1]1([OH:2])[C@H](N)[C@H](C)[CH2:3]1 (rearrangement): broken C3–H4; formed C1–C3, O2–H4; barrier 94.0 ± 0.6 kcal/mol; ΔE 26.1 ± 0.6 kcal/mol

CC(=N)/[N:3]=[CH:2]/C(C)(C)[NH:1]C → CC(=N)[NH:3][CH:2]1C(C)(C)[N:1]1C (rearrangement): broken N1–H4; formed N1–C2, N3–H4; barrier 58.9 ± 0.7 kcal/mol; ΔE 6.5 ± 0.7 kcal/mol

CNC(C)(C)/[CH:1]=[N:2]/[C:3](C)=[NH:4] → CNC(C)(C)[C:1]#[N:2].C[C:3][NH2:4] (fragmentation): broken C1–H5, N2–C3; formed N4–H5; barrier 80.7 ± 0.8 kcal/mol; ΔE 42.9 ± 0.7 kcal/mol

CNC(C)(C)/C=N/[C:1]([CH3:2])=[NH:3] → CNC(C)(C)/C=N/[CH:1]=[N:3]/[CH3:2] (rearrangement): broken C1–C2, N3–H4; formed C1–H4, C2–N3; barrier 101.4 ± 2.1 kcal/mol; ΔE 10.3 ± 0.7 kcal/mol

CNC(C)(C)/C=N/[C:1]([CH3:2])=[NH:3] → CNC(C)(C)/C=N/[C:1]#[N:3].[CH4:2] (loss of methane): broken C1–C2, N3–H4; formed C2–H4; barrier 103.2 ± 0.7 kcal/mol; ΔE 13.3 ± 0.7 kcal/mol